Loss of hydrogen fluoride: 6 computed examples (electronic energies, gas phase; products apart; closed-shell steps only; ±3 kJ/mol)

reaction energy in kJ/mol
C=C(F)CC(N)(F)C=N | C=C(F)/C=C(/N)C=N.F | 38
C/C(=C/N)C(N)(F)CF | CC(=C/N)/C(N)=C/F.F | 73
CC1=C(F)NC(F)C1 | CC1=C(F)N=CC1.F | 42
OC(F)/C(F)=C/CCl | F.O=C/C(F)=C/CCl | 37
O=CC1=C(O)CCC1F | F.O=CC1=CCC=C1O | 76
C=C(F)CC(N)(F)C=N | C=C=CC(N)(F)C=N.F | 123